Easiest reactions found, calculated (gas phase, no zero-point energy; products apart; closed-shell steps only; from a machine-learned potential)

{
 "reactant": "C=C(C)O[C@H](C)[C@](C)(N)CC",
 "reactions_kj_mol": [
  {
   "product": "CC[C@]1(N)CC(C)(C)O[C@@H]1C",
   "reaction_energy": -64,
   "barrier": 380,
   "error": 3
  },
  {
   "product": "C.C=C(C)OC(C)/C(N)=C\\C",
   "reaction_energy": 88,
   "barrier": 403,
   "error": 9,
   "type": "loss of methane"
  },
  {
   "product": "C.C#CO[C@H](C)[C@](C)(N)CC",
   "reaction_energy": 196,
   "barrier": 528,
   "error": 3,
   "type": "loss of methane"
  }
 ]
}
{
 "reactant": "CON(C)C(C=O)=C(C)C",
 "reactions_kj_mol": [
  {
   "product": "C/N=C(\\C=O)C(C)C.C=O",
   "reaction_energy": -82,
   "barrier": 132,
   "error": 3,
   "type": "loss of formaldehyde"
  },
  {
   "product": "C=C(C)/C(=C\\O)N(C)OC",
   "reaction_energy": 36,
   "barrier": 138,
   "error": 3,
   "type": "[1,5] hydrogen shift"
  },
  {
   "product": "C/N=C(/C=O)C(C)C.C=O",
   "reaction_energy": -95,
   "barrier": 156,
   "error": 3,
   "type": "loss of formaldehyde"
  },
  {
   "product": "C=C(C)/C(C=O)=N/C.CO",
   "reaction_energy": -57,
   "barrier": 188,
   "error": 3,
   "type": "loss of methanol"
  }
 ]
}